Isomers, calculated energies in kcal/mol (gas phase, no zero-point energy; best shapes found)

CC[C@@H]1C[C@]1(F)C(=O)Br  0.0
CCC1COC(Br)=C1F  9.6 ± 0.6
CCC1=C(F)[C-](Br)[OH+]C1  74.4 ± 0.6

CCC(=O)C=C=C=C=O  0.0
C/C=C(/O)C=C=C=C=O  13.1 ± 0.4
C/C=C(\O)C=C=C=C=O  14.0 ± 0.4
CCc1cc#cc(=O)o1  17.8 ± 0.4

O=C1C(S)=C1C=S  0.0
OC1=C(C=S)C1=S  6.2 ± 0.5
O=C1C(=S)/C1=C\S  9.9 ± 0.5

C=C1SC(C)N=C1Cl  0.0
C=C(/N=C\C)C(=S)Cl  23.4 ± 0.6
C/C=N\C1(Cl)CC1=S  47.3 ± 0.6

C/C=N/CO  0.0
C1COCN1  0.1 ± 0.3
C=CNCO  2.4 ± 0.3
C[CH-]/[NH+]=C/O  40.6 ± 0.4

CC(B=O)/C=C/O  0.0
OB1CC=CC1O  1.3 ± 0.5
O=BC/C=C/CO  3.5 ± 0.5
O/C=C/C1CB1O  34.9 ± 0.5

C=C1OCC(C)C1=C  0.0
C=CC(=C)C(=C)OC  19.5 ± 0.3
C=CC1=C(OC)CC1  23.1 ± 0.3

C=C(CC)C(C)(C)C(C)=O  0.0
CCC(CCC=O)=C(C)C  5.8 ± 0.4
C=C(CC)C(C)(C)CC=O  8.6 ± 0.4
C=COCC(CC)=C(C)C  22.9 ± 0.4
C=C(CC)C(C)(C)C1CO1  28.6 ± 0.4

CC/C(C)=C1/CSC(F)O1  0.0
C=C(OC(F)=S)C(C)CC  8.7 ± 0.7
C=C(OC=S)C(C)(F)CC  12.5 ± 0.7
C=C(OC(F)S)/C(C)=C/C  19.3 ± 0.7

N#CCC(C(=O)O)C(=O)O  0.0
N=C1CC(C(=O)O)C(=O)O1  1.2 ± 0.7
N#CCC(C(=O)O)=C(O)O  5.7 ± 0.7